Calculated reactions, lowest barriers found (gas phase, electronic energies; reactants and products apart)

C=CC(CO)C(C)=C=O

| product | reaction energy (kcal/mol) | barrier (kcal/mol) |
|---|---|---|
| C/C=C/C(C)=C=O.C=O | +12.5 ± 0.4 | 42.1 ± 0.4 |
| C=C[C@@H]1COC(=O)[C@@H]1C | -34.3 ± 0.4 | 44.8 ± 0.4 |
| CC(=C=O)[C@@H]1CO[C@H]1C | +4.6 ± 0.4 | 68.3 ± 0.4 |
| C=C/C=C/O.CC#CO | +44.4 ± 0.4 | 70.3 ± 0.4 |

* * *

S=C1CCNC1=S

| product | reaction energy (kcal/mol) | barrier (kcal/mol) |
|---|---|---|
| S=C1CCN=C1S | +4.2 ± 0.5 | 39.9 ± 0.5 |
| S=C1NCC=C1S | -7.2 ± 0.5 | 60.5 ± 0.5 |
| S=C1[NH2+]CC=C1[S-] | +42.5 ± 0.5 | 73.2 ± 0.5 |
| [S-]C1=C(S)CC=[NH+]1 | +21.9 ± 0.5 | 73.5 ± 2.1 |
| N=CCC(=S)C=S | +25.9 ± 0.5 | 88.8 ± 0.5 |

* * *

CSS[C@@]1(C)NS[C@H]1/C=N\O

| product | reaction energy (kcal/mol) | barrier (kcal/mol) |
|---|---|---|
| CSSC(C)(/C=C/N=O)NS | +13.9 ± 0.9 | 51.5 ± 0.8 |
| CSS[C@@]1(C)NS[C@H]1[C]NO | +35.7 ± 0.8 | 79.0 ± 0.8 |
| CSS[C@@]1(C)NS[C@H]1C(=N)O | -41.2 ± 0.8 | 90.3 ± 0.9 |

* * *

C/C=C(\S)CS.OCC(Cl)CS

| product | reaction energy (kcal/mol) | barrier (kcal/mol) |
|---|---|---|
| CC[C@@](S)(CS)OC[C@H](Cl)CS | -12.4 ± 0.8 | 52.2 ± 0.8 |

* * *

C=CC1=NC=NCC1=O

| product | reaction energy (kcal/mol) | barrier (kcal/mol) |
|---|---|---|
| C=CC(=C=O)/N=C\N=C | +25.8 ± 0.6 | 41.8 ± 0.6 |
| C=CC1N=CN=CC1=O | +6.2 ± 0.6 | 43.4 ± 0.7 |
| C=Cc1nc[nH+]cc1[O-] | -7.4 ± 0.6 | 47.0 ± 0.6 |
| C=Cc1ncncc1O | -19.9 ± 0.6 | 56.4 ± 0.6 |
| O=C1CN2C=NC1=CC2 | +48.1 ± 0.6 | 65.8 ± 0.7 |
| C=CC1=C([O-])C[NH+]=C=N1 | +39.8 ± 0.6 | 85.3 ± 0.6 |

* * *

N#COC(=O)CF

| product | reaction energy (kcal/mol) | barrier (kcal/mol) |
|---|---|---|
| N=C=O.O=C=CF | +16.4 ± 0.5 | 50.2 ± 0.5 |
| N#CO/C(O)=C\F | +25.4 ± 0.5 | 80.1 ± 0.5 |